Calculated reactions, lowest barriers found (electronic energies, gas phase; products apart; closed-shell steps only; machine-learned potential)

**NSN(C#CS)N[SiH3]**

| product | barrier (kcal/mol) | reaction energy (kcal/mol) | kind |
|---|---|---|---|
| N=S.[SiH3]NN=C=CS | 34.8 ± 0.6 | 21.6 ± 2.1 |  |
| N=[SiH2].NSN=C=CS | 39.9 ± 0.6 | 0.2 ± 0.6 |  |
| NS[N+](=C=C[S-])N[SiH3] | 41.2 ± 0.6 | 2.9 ± 0.6 | [1,2] hydrogen shift |

* * *

**CCC(C)(COC)ONC**

| product | barrier (kcal/mol) | reaction energy (kcal/mol) | kind |
|---|---|---|---|
| C=N.CCC(C)(O)COC | 58.3 ± 0.7 | -19.3 ± 0.7 |  |
| CC/C(C)=C/OC.CNO | 65.5 ± 0.7 | 16.8 ± 0.7 |  |

* * *

**CCN1CCC=C1O**

| product | barrier (kcal/mol) | reaction energy (kcal/mol) | kind |
|---|---|---|---|
| CC[NH+]1CCC=C1[O-] | 42.9 ± 0.6 | 10.4 ± 0.6 | [1,3] hydrogen shift |
| CCN1CCCC1=O | 48.1 ± 0.6 | -29.6 ± 0.6 | [1,3] hydrogen shift |
| C=C.OC1=NCCC1 | 50.4 ± 0.6 | 6.7 ± 0.6 | loss of ethylene |
| CC/N=C(\O)C1CC1 | 67.3 ± 2.1 | 5.6 ± 0.6 | [1,3] shift of a group |
| C=CC/C(O)=N/CC | 83.5 ± 0.6 | 1.8 ± 0.6 |  |

* * *

**CO[C@@]12CS[C@@H]1O2**

| product | barrier (kcal/mol) | reaction energy (kcal/mol) | kind |
|---|---|---|---|
| COC1SCC1=O | 30.2 ± 0.5 | -23.9 ± 0.5 |  |
| COC1(C=S)CO1 | 45.2 ± 0.5 | 0.5 ± 0.5 |  |
| COC1(O)[C]SC1 | 54.9 ± 0.5 | 29.0 ± 0.5 |  |